Addition, calculated (gas phase, no zero-point energy; relative to separate molecules; closed-shell steps only; from a machine-learned potential)

reaction energy in kcal/mol
C=CO.COC(=O)CC=O → COC(=O)CC(O)CC=O: -27.4 ± 0.4
O.O=CCc1ccc(F)cc1 → O=CCC1=CC=C(F)CC1O: 19.4 ± 0.8
C=P.N#CCC=O → N#C/C=C\OCP: -10.3 ± 0.5
CC(=O)C(C)C.CO → COC(C)(O)C(C)C: -10.4 ± 0.3
CC(=O)C1CCC1.CS → CSOC(C)C1CCC1: 7.4 ± 0.6
CC(=O)CC(C)=O.c1ccoc1 → CC(=O)C[C@](C)(O)[C@H]1C=C=CO1: 54.8 ± 0.5
O.O=CCc1ccc(F)cc1 → O=CC[C@H]1C=CC(F)=C[C@@H]1O: 21.7 ± 0.8
C=CC(=C)C.CC(=O)Cl → C=CC(=C)CC(C)(O)Cl: -7.1 ± 0.6
C1=CCC=C1.O=CCF → F/C=C/OC1C=CCC1: -1.9 ± 0.6
C=[N+](C)[O-].CC(=O)OCC=O → CC(=O)OCC(=O)CN(C)O: -23.9 ± 0.8
CN(C)C.COCC=O → COCC(O)CN(C)C: -19.4 ± 0.6
C=CNC=O.ClC1NN1 → O=CNCCN1NC1Cl: -17.0 ± 0.6
CC(=O)OC(F)(F)F.Cl → CC(O)(Cl)OC(F)(F)F: 3.8 ± 0.6
BO.CC#CCC=O → C/C=C(/BO)CC=O: -48.0 ± 0.6
CC(N)=O.Nc1ccccc1 → C[C@](N)(O)[C@H]1C=CC=CC1=N: 28.1 ± 0.8